Computed reactions, easiest found (gas phase, electronic energies; products apart, ions in contact; closed-shell steps only)

Reactant: COC(=O)C(F)COC(C)=O
Product: C=C(F)C(=O)OC.CC(=O)O
Reaction energy: 12.3 ± 0.8 kcal/mol
Barrier: 49.5 ± 0.8 kcal/mol

Reactant: COC(=O)C(F)COC(C)=O
Product: C=C(O)OCC(F)C(=O)OC
Reaction energy: 27.9 ± 0.8 kcal/mol
Barrier: 75.8 ± 0.8 kcal/mol

Reactant: COC(=O)C(F)COC(C)=O
Product: CC(=O)OCC(F)=C=O.CO
Reaction energy: 51.9 ± 0.8 kcal/mol
Barrier: 88.6 ± 0.8 kcal/mol

Reactant: COC(=O)C(F)COC(C)=O
Product: C=O.COC(=O)C(F)C(C)=O
Reaction energy: 35.0 ± 0.8 kcal/mol
Barrier: 96.2 ± 0.8 kcal/mol

Reactant: COC(=O)C(F)COC(C)=O
Product: C=O.CC(=O)OCC(F)[C]O
Reaction energy: 82.5 ± 0.8 kcal/mol
Barrier: 107.2 ± 0.8 kcal/mol


Reactant: CC(=O)O/N=C/C1CCC1
Product: CC(=O)O.N#CC1CCC1
Reaction energy: -35.6 ± 0.7 kcal/mol
Barrier: 35.0 ± 0.7 kcal/mol


Reactant: CC=C=C=C(C)/C=C/OC
Product: CO[C@H]1C=C(C)C#C[C@@H]1C
Reaction energy: 21.3 ± 0.5 kcal/mol
Barrier: 49.8 ± 0.5 kcal/mol

Reactant: CC=C=C=C(C)/C=C/OC
Product: C=C(C#CCC)/C=C/OC
Reaction energy: -6.8 ± 0.4 kcal/mol
Barrier: 63.0 ± 0.4 kcal/mol

Reactant: CC=C=C=C(C)/C=C/OC
Product: CC#CC1=C(C)C1COC
Reaction energy: 25.3 ± 0.4 kcal/mol
Barrier: 72.4 ± 0.4 kcal/mol


Reactant: N=C([O-])CCO
Product: N/C([O-])=C\CO
Reaction energy: 17.6 ± 0.4 kcal/mol
Barrier: 44.0 ± 0.5 kcal/mol

Reactant: N=C([O-])CCO
Product: NC(=O)C[CH-]O
Reaction energy: 46.7 ± 0.4 kcal/mol
Barrier: 47.6 ± 0.4 kcal/mol

Reactant: N=C([O-])CCO
Product: N/C([O-])=C/CO
Reaction energy: 17.1 ± 0.4 kcal/mol
Barrier: 57.5 ± 0.4 kcal/mol

Reactant: N=C([O-])CCO
Product: [NH-]/C(O)=C/CO
Reaction energy: 31.0 ± 0.4 kcal/mol
Barrier: 60.8 ± 0.4 kcal/mol

Reactant: N=C([O-])CCO
Product: O.[O-]C1=NCC1
Reaction energy: 11.6 ± 0.4 kcal/mol
Barrier: 88.7 ± 0.4 kcal/mol


Reactant: CNCC1CCCCO1
Product: C=CCCC(O)CNC
Reaction energy: 13.0 ± 0.6 kcal/mol
Barrier: 81.8 ± 0.6 kcal/mol

Reactant: CNCC1CCCCO1
Product: CNCCCCCC=O
Reaction energy: 5.2 ± 0.6 kcal/mol
Barrier: 93.6 ± 2.1 kcal/mol

Reactant: CNCC1CCCCO1
Product: C.N=CC1CCCCO1
Reaction energy: 8.1 ± 0.6 kcal/mol
Barrier: 97.5 ± 2.1 kcal/mol


Reactant: C#C[C@]1(N)O[C@@H]1C
Product: C#CC(=N)C(C)O
Reaction energy: -15.8 ± 0.5 kcal/mol
Barrier: 31.3 ± 0.5 kcal/mol

Reactant: C#C[C@]1(N)O[C@@H]1C
Product: C#CC(C)(N)C=O
Reaction energy: -14.7 ± 0.5 kcal/mol
Barrier: 40.9 ± 0.5 kcal/mol

Reactant: C#C[C@]1(N)O[C@@H]1C
Product: CC1OC=C=C1N
Reaction energy: -1.2 ± 0.5 kcal/mol
Barrier: 43.0 ± 0.5 kcal/mol

Reactant: C#C[C@]1(N)O[C@@H]1C
Product: C=C=C(N)OC=C
Reaction energy: 0.1 ± 0.5 kcal/mol
Barrier: 48.5 ± 0.5 kcal/mol

Reactant: C#C[C@]1(N)O[C@@H]1C
Product: C#CC(N)(O)C=C
Reaction energy: -5.7 ± 0.5 kcal/mol
Barrier: 62.9 ± 0.5 kcal/mol

Reactant: C#C[C@]1(N)O[C@@H]1C
Product: C#C.CC1OC1=N
Reaction energy: 25.8 ± 0.5 kcal/mol
Barrier: 76.2 ± 0.5 kcal/mol